Easiest reactions found, calculated (electronic energies, gas phase; products apart; closed-shell steps only)

# CC1N=NC(=O)CN1N

| product | barrier (kcal/mol) | reaction energy (kcal/mol) | kind |
|---|---|---|---|
| C/C=N/N=C=O.C=NN | 33.2 ± 0.6 | 6.3 ± 0.6 | retro-[4+2] cycloaddition |
| C=C(O)/N=N\C(C)N=N | 42.9 ± 0.6 | 27.9 ± 0.6 |  |
| CC1N=CC(=O)N=N1.N | 52.2 ± 0.7 | -12.4 ± 0.6 | loss of ammonia |
| CC1NN=C([O-])C[N+]1=N | 60.5 ± 0.7 | 22.1 ± 2.1 | [1,4] hydrogen shift |
| CC1=NN=C(O)CN1N | 61.6 ± 0.6 | -18.9 ± 0.6 | [1,5] hydrogen shift |

# CC[C@@H](N)C#C[C@H](C)N

| product | barrier (kcal/mol) | reaction energy (kcal/mol) | kind |
|---|---|---|---|
| CCC(N)=C=[C-]C(C)[NH3+] | 61.6 ± 0.6 | 56.5 ± 0.6 | [1,5] hydrogen shift |
| C#CC(N)CC.CC=N | 74.3 ± 0.6 | 20.4 ± 0.6 |  |
| C[C@H](N)[C@H]1C=C(N)CC1 | 75.7 ± 0.7 | -33.5 ± 0.6 |  |
| C#CC(C)N.CCC=N | 75.8 ± 0.6 | 20.7 ± 0.6 |  |
| C#CC(C)N.C/C=C/N | 81.3 ± 0.6 | 22.9 ± 0.6 |  |
| CC.CC(N)C#CC=N | 105.7 ± 0.6 | 18.2 ± 0.6 | loss of ethane |

# NNC/C(O)=C/S

| product | barrier (kcal/mol) | reaction energy (kcal/mol) | kind |
|---|---|---|---|
| NNCC(O)C=S | 55.5 ± 0.5 | 4.8 ± 0.5 |  |
| C=C(O)CS.N=N | 55.8 ± 0.5 | 18.9 ± 0.5 |  |
| NNCC(=O)CS | 58.2 ± 0.5 | -6.6 ± 0.5 |  |
| NNCC(=O)C=S.[H][H] | 63.8 ± 0.5 | 32.4 ± 0.5 | loss of hydrogen |
| N.N=C/C(O)=C/S | 68.9 ± 0.5 | -14.1 ± 0.5 | loss of ammonia |

# OC(Br)(Br)/C=C1/CN1

| product | barrier (kcal/mol) | reaction energy (kcal/mol) | kind |
|---|---|---|---|
| Br.O/C(Br)=C/C1=NC1 | 16.0 ± 0.6 | 9.2 ± 0.6 | loss of hydrogen bromide |
| Br.O/C(Br)=C\C1=NC1 | 17.1 ± 0.6 | 4.5 ± 0.6 | loss of hydrogen bromide |
| Br.O=C(Br)/C=C1/CN1 | 21.7 ± 0.6 | -4.9 ± 0.6 | loss of hydrogen bromide |
| Br.O=C(Br)CC1=NC1 | 55.7 ± 0.6 | -3.6 ± 0.6 | loss of hydrogen bromide |
| OC(Br)(Br)[C@@H]1[C@H]2CN21 | 68.0 ± 0.6 | 4.6 ± 0.6 |  |